Computed barriers and reaction energies (electronic energies, gas phase; ±0.5 kcal/mol)

CC([NH+:1]1C[CH:2]1[SiH3])=[O:3] → CC1=[NH+:1]C[CH:2]([SiH3])[O:3]1 ([1,3] shift of a group): broken N1–C2; formed C2–O3; activation energy 27 kcal/mol, reaction energy -27 kcal/mol

CC([NH+:2]1C([SiH3])[CH2:1]1)=[O:3] → CC1=[NH+:2]C([SiH3])[CH2:1][O:3]1 ([1,3] shift of a group): broken C1–N2; formed C1–O3; activation energy 36 kcal/mol, reaction energy -27 kcal/mol

CC([NH+:1]1CC1[SiH3])=[O:2] → C/C(=[N+:1]1\CC1[SiH3])[OH:2] ([1,3] hydrogen shift): broken N1–H3; formed H3–O2; activation energy 44 kcal/mol, reaction energy 2 kcal/mol

CC(=O)[NH+:2]1[CH2:1][CH:3]1[SiH3:4] → CC(=O)/[NH+:2]=[CH:3]\[CH2:1][SiH3:4] (rearrangement): broken C1–N2, C3–Si4; formed C1–Si4; activation energy 48 kcal/mol, reaction energy -21 kcal/mol

C[C:2]([NH+]1CC1[SiH3:1])=[O:3] → C[CH:2]1[NH+]2CC2[SiH2:1][O:3]1 (rearrangement): broken Si1–H4; formed Si1–O3, H4–C2; activation energy 51 kcal/mol, reaction energy -35 kcal/mol

[SiH3]C1C[NH+]1C([CH3:1])=[O:2] → [SiH3]C1C[NH+]1C(=[CH2:1])[OH:2] ([1,3] hydrogen shift): broken C1–H3; formed O2–H3; activation energy 80 kcal/mol, reaction energy 13 kcal/mol